Computed activation energies (gas phase, no zero-point energy; closed-shell steps only)

{
 "reactant": "CC(N)(N)C1=CCC(Cl)S1",
 "reactions_ev": [
  {
   "product": "CC(=N)C1=CCC(Cl)S1.N",
   "barrier": 2.44,
   "error": 0.03,
   "type": "loss of ammonia"
  },
  {
   "product": "CC(=N)N.ClC1CC=CS1",
   "barrier": 2.99,
   "error": 0.03
  },
  {
   "product": "CC(N)(N)[C-]1CC=C[S+]1Cl",
   "barrier": 2.99,
   "error": 0.03
  },
  {
   "product": "CC(N)(N)C(=S)[C@@H]1C[C@H]1Cl",
   "barrier": 3.02,
   "error": 0.09,
   "type": "[1,3] shift of a group"
  },
  {
   "product": "CC(N)(N)C(=S)/C=C\\CCl",
   "barrier": 3.34,
   "error": 0.03
  }
 ]
}

---

{
 "reactant": "CC(S)(Cl)N=O",
 "reactions_ev": [
  {
   "product": "CC([S-])(Cl)[NH+]=O",
   "barrier": 1.05,
   "error": 0.02,
   "type": "[1,3] hydrogen shift"
  },
  {
   "product": "CC1(Cl)SN1O",
   "barrier": 1.79,
   "error": 0.09
  },
  {
   "product": "CC(Cl)=[N+]=O.[SH-]",
   "barrier": 2.06,
   "error": 0.09,
   "type": "dissociation"
  },
  {
   "product": "CC(=S)N=O.Cl",
   "barrier": 2.06,
   "error": 0.02,
   "type": "loss of hydrogen chloride"
  },
  {
   "product": "C/C(S)=N\\OCl",
   "barrier": 2.31,
   "error": 0.09,
   "type": "[1,3] shift of a group"
  }
 ]
}

---

{
 "reactant": "N#CC#COCCl",
 "reactions_ev": [
  {
   "product": "N#CC(=C=O)CCl",
   "barrier": 2.13,
   "error": 0.09,
   "type": "[1,3] shift of a group"
  },
  {
   "product": "[C-]#[N+]C#COCCl",
   "barrier": 2.87,
   "error": 0.02,
   "type": "[1,2] shift of a group"
  }
 ]
}

---

{
 "reactant": "C[C@@]12CC[C@@H](CN1)OC2",
 "reactions_ev": [
  {
   "product": "C=C1CCC(CN)OC1",
   "barrier": 3.11,
   "error": 0.03
  },
  {
   "product": "CC1(CO)CCC=CN1",
   "barrier": 3.35,
   "error": 0.03
  },
  {
   "product": "CCC1CN=C(C)CO1",
   "barrier": 3.61,
   "error": 0.09
  },
  {
   "product": "CC1=COC(CN)CC1",
   "barrier": 3.71,
   "error": 0.03
  },
  {
   "product": "CC1(C=O)CCCCN1",
   "barrier": 3.86,
   "error": 0.09
  }
 ]
}

---

{
 "reactant": "CC(=O)NCCCc1ccc(F)cc1",
 "reactions_ev": [
  {
   "product": "C=C(O)NCCCc1ccc(F)cc1",
   "barrier": 2.94,
   "error": 0.04,
   "type": "[1,3] hydrogen shift"
  },
  {
   "product": "CC1=NCCCC2(C=CC(F)=CC2)O1",
   "barrier": 3.36,
   "error": 0.04
  },
  {
   "product": "C.O=C=NCCCc1ccc(F)cc1",
   "barrier": 3.76,
   "error": 0.04,
   "type": "loss of methane"
  },
  {
   "product": "C=NC(C)=O.CCc1ccc(F)cc1",
   "barrier": 4.37,
   "error": 0.04
  }
 ]
}

---

{
 "reactant": "O=NCN1CPC1F",
 "reactions_ev": [
  {
   "product": "F.O=NCN1C=PC1",
   "barrier": 1.56,
   "error": 0.02,
   "type": "loss of hydrogen fluoride"
  },
  {
   "product": "C=NC(F)PCN=O",
   "barrier": 2.28,
   "error": 0.03
  },
  {
   "product": "O/N=C/N1CPC1F",
   "barrier": 2.5,
   "error": 0.02,
   "type": "[1,3] hydrogen shift"
  },
  {
   "product": "C=NCN=O.FC=P",
   "barrier": 2.97,
   "error": 0.09,
   "type": "retro-[2+2] cycloaddition"
  }
 ]
}

---

{
 "reactant": "CC#CCO[OH+][Al-]([Cl])([Cl])[Cl]",
 "reactions_ev": [
  {
   "product": "CC#COC[Cl+][Al-]([OH])([Cl])[Cl]",
   "barrier": 1.37,
   "error": 0.04
  },
  {
   "product": "CC#CC=O.[OH2+][Al-]([Cl])([Cl])[Cl]",
   "barrier": 1.87,
   "error": 0.03
  }
 ]
}

---

{
 "reactant": "COCCCCC#N",
 "reactions_ev": [
  {
   "product": "C=CCCC#N.CO",
   "barrier": 3.08,
   "error": 0.02,
   "type": "loss of methanol"
  },
  {
   "product": "C=O.CCCCC#N",
   "barrier": 3.92,
   "error": 0.09,
   "type": "loss of formaldehyde"
  },
  {
   "product": "COCCCC=C=N",
   "barrier": 4.11,
   "error": 0.02
  },
  {
   "product": "C.C=CCC#N.C=O",
   "barrier": 4.24,
   "error": 0.02
  },
  {
   "product": "COC1CCCC1=N",
   "barrier": 4.26,
   "error": 0.03
  },
  {
   "product": "COCC1CCC1=N",
   "barrier": 4.63,
   "error": 0.03
  }
 ]
}